Calculated reaction energies (gas phase, electronic energies; relative to the pair in contact; ±0.9 kcal/mol)

From N#CC1=CC(=O)OC1=O.[N-]=[N+]=[N-]
  N#CC1(N=[N+]=[N-])C=C([O-])OC1=O   ΔE 8.7 kcal/mol